Calculated reactions, lowest barriers found (gas phase, no zero-point energy; reactants and products apart; closed-shell steps only; machine-learned potential)

product, barrier, reaction energy (kcal/mol)

**C/C(F)=C(\C=O)CCP**
C=C(F)/C(=C\O)CCP	34.1 ± 0.7	10.4 ± 0.6
C/C(F)=C1/CCPC1O	48.1 ± 0.6	-4.5 ± 0.6
C=C(C=O)C(C)F.C=P	48.5 ± 0.6	27.4 ± 0.6
CC1(F)PCC/C1=C\O	60.2 ± 0.6	-6.4 ± 0.6
C/C(F)=C1/CCPOC1	66.5 ± 0.6	-11.4 ± 0.6
C[C@@]1(F)PCC[C@@H]1C=O	76.5 ± 0.6	-13.0 ± 0.6
FC1COC=C1CCP	76.6 ± 0.7	4.8 ± 0.7

**B[C@@]12C[C@]1(Cl)[C@@](N)(C(=O)F)C2**
C=C1[BH2-][O+]=C(F)C(N)=C(Cl)C1	36.7 ± 0.8	-13.1 ± 0.8
B=C1C[C@H](Cl)[C@@](N)(C(=O)F)C1	66.0 ± 0.8	-2.2 ± 0.8
N=C1C[C@]2([BH2-][O+]=C1F)C[C@H]2Cl	90.5 ± 0.8	-5.8 ± 0.8
B[C@@]1(C)C[C@]1(Cl)C(=N)C(=O)F	93.1 ± 0.8	-1.4 ± 0.8

**CCCC(Br)(CC)P(O)OC**
Br.CC/C=C(\CC)P(O)OC	40.9 ± 0.8	21.6 ± 0.8
Br.C/C=C(/CCC)P(O)OC	43.2 ± 0.8	24.0 ± 0.8
Br.C/C=C(\CCC)P(O)OC	53.3 ± 0.8	22.1 ± 0.8
CCCC(Br)CC.COP=O	66.7 ± 0.8	3.5 ± 0.8
C=C.CCCC(Br)P(O)OC	105.4 ± 0.8	27.8 ± 0.8

**CC[C@@](C)([C@H](C)N)[C@H](C)O**
CC=O.CC[C@@H](C)[C@H](C)N	86.1 ± 0.7	11.2 ± 0.7

**C=C[C@@]1(OCBr)O[C@H]1O**
C/C=C(\OC=O)OCBr	33.0 ± 0.6	-21.7 ± 0.6
C=CC(O)(C=O)OCBr	35.8 ± 0.6	-17.9 ± 0.6
OC1OCC=C1OCBr	41.8 ± 0.7	-17.3 ± 0.6
C=O.OC1O/C1=C/CBr	44.0 ± 0.6	22.1 ± 0.6
C/C=C1\OC1O.O=CBr	51.4 ± 0.6	11.1 ± 0.6
OC1CC=C(OCBr)O1	54.0 ± 2.1	-24.6 ± 0.6
O=C/C(=C\CO)OCBr	54.7 ± 0.7	-9.9 ± 0.6

**C[C@@H](CCS)[C@@](C)(CN)CF**
C=C[C@H](C)[C@@](C)(CN)CF.S	74.4 ± 0.8	18.8 ± 0.8
C=S.CC(C)C(C)(CN)CF	87.7 ± 0.8	25.5 ± 0.8
C=N.C[C@H](CF)[C@@H](C)CCS	102.8 ± 0.8	20.5 ± 0.8

**CC(=O)C(C)=S.CNN1BC1C**
C/C=[N+](/NC)[BH-]1SC1(C)C(C)=O	7.0 ± 0.9	-57.6 ± 0.8

**N#CN1CC1N.OCc1ccno1**
N=C([C@@H]1C=NO/C1=C\O)N1C[C@@H]1N	40.4 ± 0.9	-0.3 ± 0.9